[1,4] shift of a group, calculated (gas phase, electronic energies; closed-shell steps only; machine-learned potential, ±0.6 kcal/mol)

(barrier, reaction energy; kcal/mol)
BrCNC12CN=C1BO2>>C=[N+]=C1[BH-]2OC21NCBr  28.1  -30.3
CC1NC(=C=O)P1>>C/C=[NH+]\C1=[PH]=C1[O-]  33.8  +17.7
CC1(C)SCCOC1F>>CC(C)(C([O-])F)[S+]1CC1  76.3  +57.9
CCOC#COCCl>>C=[O+]/[C-]=C(\C)OCCl  79.6  +29.0